Calculated reactions (electronic energies, gas phase; closed-shell steps only; machine-learned potential, ±0.6 kcal/mol)

Reactions of CC1=CC(ON)N(C)CN1C
1. CC1C=CN(C)CN1C.N=O; activation energy 50.6 kcal/mol

Reactions of B/C=C/C(C)OCC=N
1. B[C@@H]1C=C(C)OC[C@@H]1N; activation energy 38.5 kcal/mol
2. [BH2-]=C/C=C(/C)OCC=[NH2+]; activation energy 40.7 kcal/mol
3. BC/C=C/C.N=CC=O; activation energy 46.5 kcal/mol
4. BC1C=C(C)OCCN1; activation energy 51.4 kcal/mol